Computed reactant, transition state and product (gas phase, electronic energies; ±0.03 eV)

OC[C@H](Cl)[C@@]([SiH3])(CCl)NO → N=C(CCl)C(Cl)CO.O[SiH3]

21
reactant, positions in Å
O 3.07 -0.77 1.05
C 2.10 -0.06 0.33
C 0.69 -0.55 0.62
Cl 0.63 -2.29 0.13
C -0.43 0.22 -0.09
Si -2.18 -0.35 0.42
C -0.29 1.73 0.18
Cl -0.12 2.14 1.90
N -0.24 0.10 -1.56
O -1.17 -0.86 -2.08
H 3.02 -1.69 0.78
H 2.18 0.97 0.68
H 2.28 -0.09 -0.74
H 0.53 -0.56 1.69
H -2.41 -1.80 0.29
H -3.13 0.43 -0.39
H -2.34 0.02 1.84
H -1.17 2.26 -0.18
H 0.59 2.13 -0.32
H -0.57 0.96 -2.00
H -0.63 -1.65 -2.17

21
transition state, 1.14 eV above the reactant
O 3.23 -0.63 1.11
C 2.27 0.01 0.30
C 0.84 -0.39 0.64
Cl 0.70 -2.18 0.35
C -0.21 0.33 -0.18
Si -2.13 -0.59 0.10
C -0.34 1.82 0.11
Cl -0.75 2.14 1.82
N -0.16 0.01 -1.53
O -1.60 -0.94 -1.66
H 3.14 -1.58 0.96
H 2.37 1.08 0.51
H 2.44 -0.16 -0.76
H 0.65 -0.26 1.70
H -3.07 -1.74 -0.09
H -2.92 0.64 -0.08
H -1.76 -0.82 1.52
H -1.14 2.24 -0.49
H 0.58 2.37 -0.08
H -0.53 0.76 -2.11
H -1.22 -1.82 -1.76

21
product, -2.50 eV relative to the reactant
O 3.41 -0.70 1.28
C 2.62 0.10 0.44
C 1.13 -0.17 0.63
Cl 0.81 -1.87 0.25
C 0.29 0.76 -0.21
Si -3.36 -1.49 -0.35
C 0.48 2.24 0.04
Cl 0.45 2.66 1.77
N -0.50 0.32 -1.10
O -2.23 -2.02 -1.39
H 3.22 -1.62 1.08
H 2.84 1.13 0.72
H 2.88 -0.04 -0.61
H 0.88 -0.03 1.68
H -4.48 -2.45 -0.40
H -3.87 -0.14 -0.73
H -2.86 -1.39 1.04
H -0.32 2.80 -0.45
H 1.44 2.58 -0.35
H -0.99 1.08 -1.57
H -1.43 -1.47 -1.40

Changing bonds at start, saddle and product (Å; atoms numbered as listed): C5-Si6 1.92, 2.15, 4.29; N9-O10 1.44, 1.73, 2.92; Si6-O10 2.74, 1.87, 1.63